Computed reactant, transition state and product (gas phase, electronic energies; from a machine-learned potential, ±0.5 kcal/mol)

SC#CCOCl → S=C=CCOCl

9
reactant, positions in Å
S 0.048 2.240 2.176
C 0.197 1.051 0.992
C 0.352 0.265 0.085
C 0.507 -0.690 -1.003
O -0.504 -0.583 -2.010
Cl -1.999 -1.065 -1.392
H -0.698 1.520 3.024
H 1.425 -0.494 -1.556
H 0.536 -1.708 -0.617

9
transition state, 46 kcal/mol above the reactant
S 1.516 2.792 0.708
C 0.817 1.359 0.159
C 0.431 0.262 -0.309
C -0.256 -0.957 -0.689
O -0.209 -1.986 0.303
Cl -1.079 -1.513 1.671
H -0.070 1.852 0.711
H -1.294 -0.743 -0.956
H 0.236 -1.415 -1.549

9
product, -14 kcal/mol relative to the reactant
S 2.180 2.360 -0.099
C 0.916 1.463 -0.001
C -0.148 0.695 0.064
C -0.131 -0.711 -0.450
O 0.002 -1.695 0.584
Cl -1.398 -1.738 1.529
H -1.047 1.087 0.521
H -1.031 -0.923 -1.028
H 0.747 -0.887 -1.070

Changing bonds at start, saddle and product (Å; atoms numbered as listed): S1–H7 1.34, 1.84, 3.52; C3–H7 3.36, 1.95, 1.08